Isomers, calculated energies in kJ/mol (electronic energies, gas phase; best shapes found; ±2 kJ/mol)

CN1CNCC1=S < CN1CNC=C1S < C=NC/C(S)=N/C < C[NH+]1CNC=C1[S-] < C[NH+]1CN=C[C-]1S
0, 95, 97, 144, 194